Substitution at carbon: 6 computed examples (gas phase, electronic energies; relative to the pair in contact; closed-shell steps only)

barrier in kcal/mol
COC(=O)OCC(F)F.[Cl-] | CCl.O=C([O-])OCC(F)F | 62.5 ± 0.7
COC(=O)OCSC.[Br-] | COC(=O)OCBr.C[S-] | 43.5 ± 0.6
COC(=O)OCC=O.[Br-] | CBr.O=CCOC(=O)[O-] | 59.4 ± 0.6
C#CCCOC(=O)OC.[Br-] | COC(=O)OCCBr.[C-]#C | 68.7 ± 0.7
COC(=O)OCC#N.[Br-] | COC(=O)[O-].N#CCBr | 20.4 ± 0.6
COC(=O)COC(=O)OC.[CH2-]C#N | COC(=O)CCC#N.COC(=O)[O-] | 39.2 ± 2.2